Easiest calculated reactions found for N#C/C=C\OC(F)(F)F, by partner (gas phase, electronic energies; relative to separate molecules; closed-shell steps only; from a machine-learned potential, ±0.9 kcal/mol)

barrier and reaction energy in kcal/mol
methyl azide → CN1N=N[C@@H](C#N)[C@H]1OC(F)(F)F   19.0   -25.4
furan → N#C[C@@H]1[C@H](OC(F)(F)F)[C@@H]2C=C[C@H]1O2   20.3   -12.8
pyrrole → FC(F)(F)O[C@@H]1C=C=N[C@@H]2NC=C[C@@H]21   44.8   34.2
methanethiol → CSC(=N)/C=C\OC(F)(F)F   54.8   -11.5
ethanol → CCOC(C#N)COC(F)(F)F   58.9   -14.1